Easiest reactions found, calculated (gas phase, no zero-point energy; relative to the pair in contact; products in contact; ±0.5 kcal/mol)

Reactant: C=C/C=C/c1ccc(C(F)(F)F)cc1.[OH-]
Product: C=C/C=[C-]/c1ccc(C(F)(F)F)cc1.O
Barrier: 7 kcal/mol
Reaction energy: 3 kcal/mol

Reactant: C=C/C=C/c1ccc(C(F)(F)F)cc1.[OH-]
Product: C=CC(O)[CH-]c1ccc(C(F)(F)F)cc1
Barrier: 9 kcal/mol
Reaction energy: -11 kcal/mol

Reactant: C=C/C=C/C#N.[OH-]
Product: C=C/[C-]=C/C#N.O
Barrier: 4 kcal/mol
Reaction energy: -1 kcal/mol

Reactant: C=C/C=C/C#N.[OH-]
Product: O.[CH-]=C/C=C/C#N
Barrier: 8 kcal/mol
Reaction energy: 4 kcal/mol

Reactant: C=C/C=C/c1ccccc1.[OH-]
Product: C=C/C=C/c1[c-]cccc1.O
Barrier: 9 kcal/mol
Reaction energy: 8 kcal/mol

Reactant: C=C/C=C/c1ccccc1.[OH-]
Product: [CH2-]/C=C/C(O)c1ccccc1
Barrier: 12 kcal/mol
Reaction energy: 3 kcal/mol

Reactant: C=C/C=C/c1ccccc1.[OH-]
Product: C=[C-]/C=C/c1ccccc1.O
Barrier: 14 kcal/mol
Reaction energy: 8 kcal/mol

Reactant: C=C/C=C/[SiH3].[OH-]
Product: C=C/[C-]=C/[SiH3].O
Barrier: 4 kcal/mol
Reaction energy: -1 kcal/mol

Reactant: C=C/C=C/COC.[OH-]
Product: C=C[CH-]/C=C/OC.O
Barrier: 6 kcal/mol
Reaction energy: -6 kcal/mol

Reactant: C=C/C=C/COC.[OH-]
Product: C=C[CH-]C(O)COC
Barrier: 9 kcal/mol
Reaction energy: -2 kcal/mol

Reactant: C=C/C=C/COC.[OH-]
Product: C=C/[C-]=C/COC.O
Barrier: 10 kcal/mol
Reaction energy: 6 kcal/mol

Reactant: C=C/C=C/COC.[OH-]
Product: C=C/C=[C-]/COC.O
Barrier: 11 kcal/mol
Reaction energy: 8 kcal/mol

Reactant: C=C/C=C/COC.[OH-]
Product: C=[C-]/C=C/COC.O
Barrier: 12 kcal/mol
Reaction energy: 10 kcal/mol

Reactant: C=C/C=C/COC.[OH-]
Product: O.[CH-]=C/C=C/COC
Barrier: 12 kcal/mol
Reaction energy: 10 kcal/mol

Reactant: C=C/C=C/COC.[OH-]
Product: C=CC(O)[CH-]COC
Barrier: 18 kcal/mol
Reaction energy: 12 kcal/mol

Reactant: C=C/C=C/c1cccs1.[OH-]
Product: C=C/C=[C-]/c1cccs1.O
Barrier: 5 kcal/mol
Reaction energy: 2 kcal/mol

Reactant: C=C/C=C/c1cccs1.[OH-]
Product: C=C/C=C/c1[c-]ccs1.O
Barrier: 8 kcal/mol
Reaction energy: 5 kcal/mol

Reactant: C=C/C=C\C(F)F.[OH-]
Product: C=C/[C-]=C\C(F)F.O
Barrier: 7 kcal/mol
Reaction energy: 5 kcal/mol

Reactant: C=C/C=C\C(F)F.[OH-]
Product: C=C/C=[C-]\C(F)F.O
Barrier: 8 kcal/mol
Reaction energy: 3 kcal/mol

Reactant: C=C/C=C\C(F)F.[OH-]
Product: C=[C-]/C=C\C(F)F.O
Barrier: 16 kcal/mol
Reaction energy: 9 kcal/mol

Reactant: C=C/C=C/C(=C)C.C[S-]
Product: C=C[CH-]/C=C(/C)CSC
Barrier: 10 kcal/mol
Reaction energy: -1 kcal/mol

Reactant: C=CC=C.C[S-]
Product: C=C[CH-]CSC
Barrier: 12 kcal/mol
Reaction energy: 12 kcal/mol

Reactant: C=CC=C.C[S-]
Product: C=CC(C)C[S-]
Barrier: 82 kcal/mol
Reaction energy: -21 kcal/mol

Reactant: C=C/C=C/CCl.C[S-]
Product: C=C/C=C/CSC.[Cl-]
Barrier: 4 kcal/mol
Reaction energy: -29 kcal/mol

Reactant: C=C/C=C/CCl.C[S-]
Product: C=C/C=C\CSC.[Cl-]
Barrier: 7 kcal/mol
Reaction energy: -26 kcal/mol

Reactant: C=C/C=C/CCl.C[S-]
Product: C=CC(C=C)SC.[Cl-]
Barrier: 12 kcal/mol
Reaction energy: -28 kcal/mol

Reactant: C=C/C=C/CCl.C[S-]
Product: C=C[CH-]/C=C\Cl.CS
Barrier: 16 kcal/mol
Reaction energy: 14 kcal/mol

Reactant: C=C/C=C/CCl.C[S-]
Product: C=C[CH-]/C=C/Cl.CS
Barrier: 23 kcal/mol
Reaction energy: 18 kcal/mol

Reactant: C=C/C=C/CCl.C[S-]
Product: C=C=CC=C.CS.[Cl-]
Barrier: 23 kcal/mol
Reaction energy: -5 kcal/mol

Reactant: C#CC/C=C\C=C.C=[NH2+]
Product: C#CCC1C=CCC[NH2+]1
Barrier: 9 kcal/mol
Reaction energy: -41 kcal/mol

Reactant: C#CC/C=C\C=C.C=[NH2+]
Product: C#CCC(C=[NH2+])/C=C\C
Barrier: 28 kcal/mol
Reaction energy: -26 kcal/mol

Reactant: C=CC=C.C=[NH2+]
Product: C=C[CH+]CCN
Barrier: 6 kcal/mol
Reaction energy: 5 kcal/mol

Reactant: C=CC=C.C=[NH2+]
Product: C=C=CC[NH2+]C
Barrier: 35 kcal/mol
Reaction energy: -10 kcal/mol